Lowest calculated barriers found (gas phase, no zero-point energy; relative to separate molecules; products apart, ions in contact; closed-shell steps only; from a machine-learned potential)

# O=C=C=C1CCC=N1

| product | barrier (kcal/mol) | reaction energy (kcal/mol) |
|---|---|---|
| O=C=CC1=CCC=N1 | 66.0 ± 0.6 | -14.6 ± 0.6 |
| C=C/N=C1\CC1=C=O | 66.1 ± 0.6 | +34.7 ± 0.6 |
| OC#CC1=CCC=N1 | 77.5 ± 0.6 | +19.0 ± 0.6 |
| O=C=CC1=NC=CC1 | 77.8 ± 0.6 | -15.7 ± 0.6 |

# C/C=C(\O)C(=S)N=N

| product | barrier (kcal/mol) | reaction energy (kcal/mol) |
|---|---|---|
| C/C=C(\O)[C]S.N#N | 20.1 ± 0.6 | -4.7 ± 0.6 |
| CCC(O)=C=S.N#N | 32.7 ± 0.6 | -35.3 ± 0.6 |
| C=C/C(O)=C(\S)N=N | 62.0 ± 0.6 | +1.2 ± 0.6 |

# C=CC1=C(COC)C1

| product | barrier (kcal/mol) | reaction energy (kcal/mol) |
|---|---|---|
| C/C=C1/C/C1=C\OC | 42.3 ± 0.3 | -7.1 ± 0.3 |
| C=CC1CC1=C.C=O | 48.4 ± 0.4 | +0.7 ± 0.3 |

# CNC1=CSC1

| product | barrier (kcal/mol) | reaction energy (kcal/mol) |
|---|---|---|
| C=C(C=S)NC | 28.3 ± 2.0 | -9.0 ± 0.4 |
| CN=C=CSC | 98.9 ± 0.5 | +5.6 ± 0.4 |

# CC#COC(=O)/C=C/CO

| product | barrier (kcal/mol) | reaction energy (kcal/mol) |
|---|---|---|
| CC(=C=O)C(C=C=O)CO | 29.9 ± 0.4 | -18.3 ± 0.4 |
| CC(=C=O)C(=O)/C=C/CO | 40.0 ± 0.5 | -31.8 ± 0.4 |
| CC#COC(C=C=O)CO | 54.7 ± 0.5 | +16.3 ± 0.4 |
| CC#COC(=O)CC1CO1 | 67.9 ± 0.4 | +11.8 ± 0.4 |
| C=C=CC(=O)OC#CC.O | 78.4 ± 0.4 | +23.0 ± 0.4 |
| CC#COC(O)=C=CCO | 79.5 ± 0.4 | +41.7 ± 0.4 |
| C=CC(=O)OC#CC.C=O | 96.2 ± 0.4 | +20.0 ± 0.4 |

# CC1(C)C(Cl)=CCC1O

| product | barrier (kcal/mol) | reaction energy (kcal/mol) |
|---|---|---|
| CC1(C)C=CC=C1Cl.O | 67.8 ± 0.6 | +9.9 ± 0.6 |
| CC(C)=C(Cl)CCC=O | 70.0 ± 0.6 | +6.6 ± 0.6 |
| C=CC(Cl)C(C)(C)C=O | 75.4 ± 0.6 | +10.1 ± 0.6 |
| C.CC1=C(Cl)C=CC1O | 78.6 ± 0.7 | +20.0 ± 0.6 |
| C/C=C(/Cl)C(C)(C)C=O | 84.6 ± 0.6 | +10.7 ± 0.6 |
| CC(C)/C(Cl)=C\CC=O | 84.6 ± 0.6 | +9.5 ± 0.6 |

# C=C(C)C(C)(F)OCC

| product | barrier (kcal/mol) | reaction energy (kcal/mol) |
|---|---|---|
| C=C(C)C(=C)OCC.F | 47.2 ± 0.6 | +15.8 ± 0.6 |
| CC(C)=C(C)F.CC=O | 53.3 ± 0.6 | +10.9 ± 0.6 |
| C=C.C=C(C)C(C)(O)F | 68.5 ± 0.6 | +16.6 ± 0.6 |
| C=C(C)C(=C)F.CCO | 74.0 ± 0.6 | +22.7 ± 0.6 |
| C=O.CC/C(C)=C(\C)F | 98.9 ± 0.7 | +19.8 ± 0.6 |
| C[C@@H]1C[C@H](C)O[C@@]1(C)F | 106.5 ± 0.7 | -22.8 ± 0.6 |

# CNC(C)(Br)/C(S)=C\S

| product | barrier (kcal/mol) | reaction energy (kcal/mol) |
|---|---|---|
| C/[NH+]=C(C)\C(S)=C/S.[Br-] | 15.8 ± 0.8 | +4.8 ± 0.7 |
| C/N=C(\C)[C@@H](S)[C@H](S)Br | 78.9 ± 0.6 | +0.2 ± 0.6 |

# CN(CN)C1(C)CC1

| product | barrier (kcal/mol) | reaction energy (kcal/mol) |
|---|---|---|
| C=N.CNC1(C)CC1 | 54.4 ± 0.6 | +20.7 ± 0.6 |
| C=CC(C)N(C)CN | 65.0 ± 0.6 | -2.3 ± 0.6 |

# CC1=CC(CO)C#[N+][N-]1

| product | barrier (kcal/mol) | reaction energy (kcal/mol) |
|---|---|---|
| Cc1cc(CO)cnn1 | 24.0 ± 2.1 | -79.1 ± 2.1 |
| Cc1ccc(CO)nn1 | 35.4 ± 2.1 | -82.5 ± 2.1 |
| CC1=NN=C=C(CO)C1 | 37.4 ± 2.1 | -17.9 ± 2.1 |

# C=N[C@@H](PC)[C@@H](C#N)OC

| product | barrier (kcal/mol) | reaction energy (kcal/mol) |
|---|---|---|
| COC=C=NC/N=C/PC | 47.5 ± 0.7 | +31.7 ± 0.7 |
| COC=C=NC/N=C\PC | 52.3 ± 0.7 | +34.5 ± 0.7 |
| C=NC(C=C=N)PC.C=O | 65.6 ± 0.7 | +33.8 ± 0.7 |
| C=N[C@@H]1[C@H](OC)[C]NP1C | 68.3 ± 0.7 | +26.8 ± 0.7 |
| C=N[C@@H]1[C@H](OC)C(=N)P1C | 83.7 ± 0.8 | +12.1 ± 0.7 |

# O/C=C/NS.S[C@@H]1C[C@H]1Br

| product | barrier (kcal/mol) | reaction energy (kcal/mol) |
|---|---|---|
| OC/C=[NH+]/[S-].S[C@@H]1C[C@H]1Br | 28.1 ± 0.7 | +0.1 ± 0.7 |
| O=CCNS.S[C@@H]1C[C@H]1Br | 31.6 ± 0.7 | -9.3 ± 0.7 |
| O[C@@H](CNS)S[C@@H]1C[C@H]1Br | 38.7 ± 0.7 | -24.3 ± 0.7 |